Computed reactions, easiest found (electronic energies, gas phase; relative to separate molecules; closed-shell steps only; machine-learned potential)

# CC(=O)[C@H]1O[C@@H]1c1ccc(F)cc1
1. CC(=O)CC(=O)c1ccc(F)cc1; Ea = 2.73 ± 0.10 eV; ΔE = -1.16 ± 0.04 eV

---

# C=CC(=C)C.Fc1ccc(C2CO2)cc1
1. CC1=CC[C@H]2C(F)=CC=C([C@@H]3CO3)[C@H]2C1; Ea = 1.62 ± 0.05 eV; ΔE = -0.44 ± 0.05 eV  ([4+2] cycloaddition)